Isomers by computed energy, kcal/mol (gas phase, no zero-point energy; best shapes found; from a machine-learned potential)

O=COCC(C=S)SCS < O[C@H]1OC/C(=C\S)S[C@@H]1S < O[C@H]1OC[C@H](C=S)S[C@@H]1S < O=C[C@@H](S)S[C@@H](C=S)CO < O/C(=C\S)OCC(S)C=S < O[C@H](C=S)OC[C@@H](S)C=S
0.0, 2.6 ± 0.7, 4.8 ± 0.7, 12.4 ± 0.7, 18.4 ± 0.7, 24.7 ± 0.7

---

C/N=C(\O)C1=NCCC1 < C=CC/N=C/C(O)=N/C < C=CCN=C=C(O)NC
0.0, 31.6 ± 0.6, 59.1 ± 0.6

---

O=C=CC1=C(C(F)F)CO1 < O=C=C=C1OCC1C(F)F < O=C=C=C=C(CO)C(F)F < O=CC#COCC=C(F)F
0.0, 0.3 ± 0.7, 10.1 ± 0.7, 25.9 ± 0.7

---

NCC/C=N/N < N=NCCCN < NN1CCCN1
0.0, 5.5 ± 0.4, 15.5 ± 0.4

---

CC1=C[C@](C)([SiH3])C[C@@H]1O < C/C(C=O)=C/C(C)(C)[SiH3] < C/C=C/C(C)([SiH3])CC=O < C[C@@H]1[C@@H](O)C[C@@]2(C)[SiH2][C@@H]12
0.0, 10.1 ± 0.6, 11.5 ± 0.6, 13.3 ± 0.6

---

C=C/C(Br)=C1/CC(C)=NO1 < CC1=NOC2(CC=C2Br)C1 < C=C/C(Br)=C1/C=C(C)[N-][OH+]1
0.0, 11.1 ± 0.7, 52.1 ± 0.8

---

CC(=O)C(=N)S < OC1CNC1=S < CNC([S-])=C=[OH+] < C/N=C(\[S-])C=[OH+]
0.0, 14.4 ± 0.4, 44.7 ± 0.4, 51.4 ± 2.0

---

CO/C(C)=N/N=C(/C)O < COC(C)/N=N\C(C)=O < COC(C)N1CC(O)=N1 < C=C(O)[N-]/[NH+]=C(/C)OC < C=C(O)/N=N\C(C)OC
0.0, 29.8 ± 0.7, 36.6 ± 0.7, 44.0 ± 0.7, 45.5 ± 0.7

---

N=C=NC(=O)CCl < O=C(CCl)C1=NN1 < O/C(=C/Cl)C1=NN1 < OC(CCl)=C1N=N1
0.0, 62.4 ± 0.5, 67.1 ± 0.5, 67.3 ± 0.5

---

N=C=C=C=CF < N=C=CC#CF < NC#CC#CF
0.0, 4.7 ± 0.4, 13.2 ± 0.4